Calculated reactions (gas phase, no zero-point energy; closed-shell steps only; machine-learned potential)

reactant: CC[C@]1(C)C[C@](C)(N)O1
product: C=C(C)N.CCC(C)=O
barrier: 41 ± 1 kcal/mol

reactant: CC[C@]1(C)C[C@](C)(N)O1
product: C=C(C)CC.CC(N)=O
barrier: 54 ± 1 kcal/mol

reactant: CC[C@]1(C)C[C@](C)(N)O1
product: CCC(C)(O)CC(C)=N
barrier: 55 ± 1 kcal/mol

reactant: CC[C@]1(C)C[C@](C)(N)O1
product: C=C(CC)CC(C)(N)O
barrier: 62 ± 1 kcal/mol


reactant: C=C(CF)C/C(Cl)=N/C
product: CNC1(Cl)CC(=CF)C1
barrier: 59 ± 2 kcal/mol

reactant: C=C(CF)C/C(Cl)=N/C
product: C=N[C@]1(Cl)C[C@@]1(C)CF
barrier: 60 ± 1 kcal/mol


reactant: C#C[C@]1(C)CC=C([SiH3])[C@@H]1O
product: C=C=C(C)C/C=C(/[SiH3])C=O
barrier: 39 ± 1 kcal/mol

reactant: C#C[C@]1(C)CC=C([SiH3])[C@@H]1O
product: C#CC1(C)C=CC([SiH3])=C1.O
barrier: 66 ± 1 kcal/mol

reactant: C#C[C@]1(C)CC=C([SiH3])[C@@H]1O
product: C#C[C@]1(C)CC[C@]2([SiH3])O[C@H]12
barrier: 73 ± 1 kcal/mol

reactant: C#C[C@]1(C)CC=C([SiH3])[C@@H]1O
product: C#CC(C)C/C=C(/[SiH3])C=O
barrier: 86 ± 1 kcal/mol

reactant: C#C[C@]1(C)CC=C([SiH3])[C@@H]1O
product: C#CC(C)(C=O)C/C=C/[SiH3]
barrier: 87 ± 1 kcal/mol